Easiest reactions found, calculated (gas phase, electronic energies; products apart; closed-shell steps only; from a machine-learned potential, ±0.6 kcal/mol)

Reactions of CC(O)C[SiH2]NO

| product | barrier (kcal/mol) | reaction energy (kcal/mol) |
|---|---|---|
| C=CC.ON[SiH2]O | 33.6 | -9.7 |
| CC(O)CN[SiH2]O | 46.7 | -71.0 |
| C/C=C\[SiH2]NO.O | 66.3 | 15.5 |
| C=CC[SiH2]NO.O | 70.4 | 15.9 |
| CC(O)C[SiH]=N.O | 71.1 | -9.8 |
| CC=O.C[SiH2]NO | 87.2 | 12.6 |
| C.O=CC[SiH2]NO | 89.5 | 10.7 |

---

Reactions of C=C[C@](C)(CO)[C@@H](C)F

| product | barrier (kcal/mol) | reaction energy (kcal/mol) |
|---|---|---|
| C/C=C(\C)C(C)F.C=O | 44.2 | 18.5 |
| C=CC(C)(C=C)CO.F | 60.9 | 19.1 |
| C[C@@H](F)[C@@]1(C)CO[C@@H]1C | 70.0 | 5.3 |
| C[C@@H](F)[C@]1(C)CCOC1 | 75.5 | -8.9 |
| C=C[C@@H](C)[C@@H](C)F.C=O | 92.2 | 19.9 |

---

Reactions of O=C1[C@H](Cl)CCC[C@]1(Cl)CF

| product | barrier (kcal/mol) | reaction energy (kcal/mol) |
|---|---|---|
| Cl.O=C1C(CF)=CCCC1Cl | 56.2 | 11.6 |
| Cl.O=C1/C(=C\F)CCCC1Cl | 63.4 | 18.8 |
| Cl.O=C1/C(=C/F)CCCC1Cl | 66.0 | 16.5 |
| C=CCC(Cl)/C(O)=C(\Cl)CF | 81.7 | 31.5 |

---

Reactions of CCCC(O)(Cl)OC#N

| product | barrier (kcal/mol) | reaction energy (kcal/mol) |
|---|---|---|
| CCCC(=O)Cl.N=C=O | 18.1 | -21.9 |
| CC/C=C(/O)Cl.N=C=O | 32.3 | -2.1 |
| CCCC(=O)Cl.N#CO | 35.5 | 2.8 |
| CCCC(=O)OC#N.Cl | 35.7 | -0.5 |
| CC/C=C(/O)OC#N.Cl | 48.5 | 25.3 |